Computed reactions and barriers (electronic energies, gas phase; products apart; closed-shell steps only)

CCC[S:1][CH:2](C1CC1)[CH3:3]>>C1CC1[CH:2]=[CH2:3].CCC[SH:1]
broken S1–C2, C3–H4; formed S1–H4
barrier 302 ± 3 kJ/mol   ΔE +99 ± 3 kJ/mol

CCCSC(C)[CH:1]1[CH2:2][CH2:3]1>>CCCSC(C)[C:1]([CH3:2])=[CH2:3]
broken C1–H4, C2–C3; formed C2–H4
barrier 311 ± 9 kJ/mol   ΔE -34 ± 3 kJ/mol

CCCS[CH:1](C)[CH:2]1C[CH2:3]1>>CCCS/[C:1](C)=[CH:2]/C[CH3:3]
broken C1–H4, C2–C3; formed C3–H4
barrier 332 ± 9 kJ/mol   ΔE -33 ± 3 kJ/mol

CCCSC(C)[CH:1]1[CH2:2][CH2:3]1>>CCCSC(C)/[CH:1]=[CH:3]/[CH3:2]
broken C1–C2, C3–H4; formed C2–H4
barrier 406 ± 3 kJ/mol   ΔE -26 ± 3 kJ/mol

C1=CC#C[CH2:2]CC[N:1]=1>>[C]1C=C=C=[CH:2]CC[NH:1]1
broken C2–H3; formed N1–H3
barrier 203 ± 2 kJ/mol   ΔE +76 ± 2 kJ/mol

N=C(CON)C(Br)[S:1][CH2:2][SH:3]>>N=C(CON)C(Br)[SH:1].[CH2:2]=[S:3]
broken S1–C2, S3–H4; formed S1–H4
barrier 199 ± 3 kJ/mol   ΔE +118 ± 3 kJ/mol

NOCC(=[NH:1])[CH:2](Br)SCS>>NOC/C([NH2:1])=[C:2](\Br)SCS
broken C2–H3; formed N1–H3
barrier 261 ± 3 kJ/mol   ΔE -5 ± 3 kJ/mol

N=C(C(Br)SCS)[CH2:1][O:2][NH2:3]>>N=C(C(Br)SCS)[CH:1]=[O:2].[NH3:3]
broken C1–H4, O2–N3; formed N3–H4
barrier 262 ± 3 kJ/mol   ΔE -126 ± 3 kJ/mol

FC([CH2:3][N:2]=C=[CH2:1])=[O:4]>>FC(=[CH2:3])[O:4][CH2:1]C#[N:2]
broken N2–C3; formed C1–O4
barrier 163 ± 2 kJ/mol   ΔE +21 ± 2 kJ/mol

O=C(F)[CH2:2]N=C=[CH2:1]>>[O-]/C(F)=[CH:2]\[N+]#C[CH3:1]
broken C2–H3; formed C1–H3
barrier 259 ± 2 kJ/mol   ΔE +38 ± 2 kJ/mol

C=C=N[CH2:1][C:2](=O)[F:3]>>C=C=N[CH:1]=[C:2]=O.[FH:3]
broken C1–H4, C2–F3; formed F3–H4
barrier 263 ± 2 kJ/mol   ΔE +133 ± 2 kJ/mol

C=[C:1]=N[CH2:2][C:3](F)=[O:4]>>C=[C:1]1N=[CH:2][CH:3](F)[O:4]1
broken C2–H5; formed C1–O4, C3–H5
barrier 268 ± 2 kJ/mol   ΔE -22 ± 2 kJ/mol

O=[C:2](CN=C=[CH2:1])[F:3]>>O=[C:2]1CN=C=[CH:1]1.[FH:3]
broken C1–H4, C2–F3; formed C1–C2, F3–H4
barrier 325 ± 2 kJ/mol   ΔE +224 ± 2 kJ/mol